Calculated start, saddle point and product (gas phase, no zero-point energy; from a machine-learned potential, ±0.03 eV)

C=C(C)CC(=O)/C=C/N(C)C → CC1=CC(=O)CC(N(C)C)C1

Reactant (Å):
C -1.422 -1.073 0.111
C -0.469 -0.199 -0.295
C 0.603 -0.680 -1.164
O 0.708 -1.845 -1.524
C 1.618 0.352 -1.610
N -2.452 -0.830 0.951
C -3.578 -1.736 0.975
C -2.688 0.522 1.399
C 2.663 0.674 -0.568
C 3.541 1.842 -0.905
C 2.820 -0.032 0.553
H -1.353 -2.090 -0.256
H -0.468 0.840 0.001
H 2.111 -0.026 -2.506
H 1.102 1.278 -1.881
H -3.999 -1.778 1.978
H -4.365 -1.426 0.281
H -3.244 -2.732 0.696
H -3.005 1.171 0.575
H -3.465 0.514 2.158
H -1.780 0.934 1.833
H 2.950 2.754 -1.003
H 4.040 1.683 -1.862
H 4.301 2.001 -0.142
H 3.599 0.224 1.258
H 2.194 -0.882 0.785

Transition state (Å), 3.15 eV above it:
C -1.044 -0.693 -0.072
C -0.671 -0.041 -1.250
C 0.438 -0.555 -2.175
O 0.269 -1.182 -3.195
C 1.620 0.225 -1.743
N -1.909 -0.193 0.827
C -2.335 -0.980 1.962
C -2.560 1.075 0.601
C 2.222 -0.021 -0.458
C 3.120 1.058 0.088
C 1.947 -1.129 0.270
H -0.583 -1.626 0.214
H -1.433 0.527 -1.778
H 2.242 0.665 -2.518
H 0.294 0.865 -1.109
H -2.271 -0.386 2.874
H -3.366 -1.324 1.842
H -1.688 -1.847 2.060
H -3.410 0.985 -0.082
H -2.916 1.464 1.552
H -1.846 1.778 0.174
H 2.559 1.976 0.264
H 3.906 1.295 -0.630
H 3.590 0.749 1.019
H 2.336 -1.250 1.272
H 1.453 -1.979 -0.178

Product (Å), at -0.63 eV:
C -0.545 -0.523 -0.151
C -0.967 0.038 -1.502
C 0.172 -0.023 -2.496
O -0.019 -0.207 -3.682
C 1.525 0.186 -1.956
N -1.679 -0.642 0.758
C -1.364 -1.427 1.936
C -2.300 0.614 1.132
C 1.762 0.345 -0.643
C 3.138 0.585 -0.110
C 0.652 0.280 0.369
H -0.194 -1.547 -0.318
H -1.823 -0.496 -1.908
H 2.327 0.218 -2.681
H -1.239 1.093 -1.404
H -0.689 -0.916 2.640
H -2.286 -1.656 2.468
H -0.901 -2.367 1.636
H -2.619 1.162 0.248
H -3.187 0.395 1.727
H -1.649 1.266 1.733
H 3.158 1.493 0.495
H 3.870 0.680 -0.908
H 3.436 -0.238 0.544
H 0.341 1.301 0.616
H 1.040 -0.155 1.292

Changing bonds at start, saddle and product (Å; atoms numbered as listed): C5–H15 1.09, 1.60, 2.96; C1–C11 4.39, 3.04, 1.53; C2–H15 2.68, 1.33, 1.09


CC(=O)/C=C\c1cccs1 → CC1=CC=C2SC=CC2O1 (ring closure (ring of 6))

Reactant (Å):
C -0.449 0.846 -0.869
C -1.032 1.191 0.302
C -0.899 0.585 1.639
O -0.106 -0.298 1.915
C -1.833 1.142 2.686
C 0.485 -0.192 -1.247
C 1.188 -1.155 -0.551
C 1.996 -1.956 -1.389
C 1.909 -1.604 -2.711
S 0.845 -0.297 -2.939
H -0.747 1.465 -1.710
H -1.718 2.028 0.254
H -1.685 2.218 2.786
H -1.649 0.653 3.637
H -2.868 0.985 2.381
H 1.115 -1.256 0.518
H 2.619 -2.760 -1.031
H 2.414 -2.050 -3.550

Transition state (Å), 1.31 eV above it:
C -0.118 1.493 -0.862
C -0.539 1.556 0.482
C -0.735 0.352 1.183
O -0.131 -0.750 0.951
C -1.854 0.273 2.183
C 0.606 0.403 -1.278
C 1.197 -0.448 -0.294
C 1.640 -1.682 -0.899
C 1.387 -1.729 -2.230
S 0.615 -0.327 -2.869
H -0.503 2.217 -1.571
H -1.106 2.411 0.817
H -2.018 1.245 2.644
H -1.629 -0.464 2.947
H -2.773 -0.024 1.674
H 1.765 0.023 0.499
H 2.143 -2.467 -0.358
H 1.638 -2.537 -2.899

Product (Å), at +0.64 eV:
C -0.272 1.509 -1.007
C -0.700 1.584 0.381
C -0.736 0.462 1.128
O -0.231 -0.721 0.662
C -1.403 0.307 2.447
C 0.426 0.423 -1.366
C 0.832 -0.536 -0.276
C 1.201 -1.815 -0.950
C 1.306 -1.712 -2.278
S 0.892 -0.145 -2.955
H -0.601 2.255 -1.716
H -1.132 2.490 0.778
H -1.854 1.244 2.760
H -0.694 -0.024 3.205
H -2.182 -0.453 2.371
H 1.682 -0.119 0.290
H 1.431 -2.711 -0.395
H 1.622 -2.491 -2.955

Changing bonds at start, saddle and product (Å; atoms numbered as listed): O4–C7 2.91, 1.84, 1.43


N#CC(O)(F)CCCO → F.N#CC(=O)CCCO (loss of hydrogen fluoride)

Reactant (Å):
C -0.580 -0.809 1.053
O -0.431 -1.302 2.327
C -1.223 -1.816 0.162
N -1.698 -2.614 -0.526
C 0.776 -0.372 0.547
F -1.452 0.265 1.081
C 0.829 0.051 -0.917
C 0.108 1.346 -1.232
O 0.683 2.365 -0.424
H -1.279 -1.622 2.647
H 1.451 -1.211 0.713
H 1.088 0.447 1.194
H 0.434 -0.739 -1.558
H 1.879 0.179 -1.182
H 0.239 1.576 -2.292
H -0.961 1.254 -1.033
H 0.141 3.150 -0.491

Transition state (Å), 1.97 eV above it:
C -0.362 -1.113 1.009
O -0.529 -1.371 2.256
C -1.131 -1.897 0.034
N -1.666 -2.560 -0.748
C 0.882 -0.465 0.516
F -1.601 0.236 1.256
C 0.873 0.027 -0.925
C 0.041 1.278 -1.120
O 0.605 2.290 -0.297
H -1.315 -0.497 2.203
H 1.639 -1.248 0.649
H 1.123 0.334 1.215
H 0.518 -0.755 -1.598
H 1.901 0.251 -1.207
H 0.077 1.572 -2.172
H -0.999 1.096 -0.847
H -0.053 2.971 -0.155

Product (Å), at -0.07 eV:
C -0.452 -1.302 0.699
O -1.345 -0.849 1.386
C -0.658 -2.612 0.055
N -0.779 -3.636 -0.471
C 0.843 -0.630 0.387
F -1.112 1.662 2.092
C 0.784 0.004 -1.014
C -0.087 1.251 -1.051
O 0.448 2.266 -0.229
H -1.252 0.745 1.947
H 1.634 -1.378 0.421
H 1.036 0.138 1.133
H 0.431 -0.725 -1.748
H 1.798 0.283 -1.294
H -0.117 1.627 -2.073
H -1.117 1.017 -0.763
H -0.051 2.291 0.593

Bond lengths, start to saddle to product (Å; atoms in order): C1–F6 1.38, 1.85, 3.34; O2–H10 0.96, 1.18, 1.69; F6–H10 2.46, 1.23, 0.94